Computed reactions, easiest found (gas phase, no zero-point energy; relative to the pair in contact; products in contact; from a machine-learned potential)

reactant: C=C[O-].O=Cc1cccs1
product: O=CCC1C=C/C(=C/[O-])S1
reaction energy: -8.0 ± 0.7 kcal/mol
barrier: 12.5 ± 0.7 kcal/mol

reactant: C=C[O-].O=Cc1cccs1
product: C=COC1C=C/C(=C/[O-])S1
reaction energy: +7.8 ± 0.7 kcal/mol
barrier: 13.8 ± 0.7 kcal/mol

reactant: C=C[O-].O=Cc1cccs1
product: C=CO/C=C/C=C(\[S-])C=O
reaction energy: +6.5 ± 0.7 kcal/mol
barrier: 48.4 ± 0.7 kcal/mol

---

reactant: CC#[O+].CC(=O)C=O
product: C=C(C=O)OC(C)=[OH+]
reaction energy: -11.2 ± 0.3 kcal/mol
barrier: 26.1 ± 0.3 kcal/mol

---

reactant: C=[O+]C.COC=O
product: C=O.CO/C=[O+]\C
reaction energy: +1.5 ± 0.3 kcal/mol
barrier: 51.8 ± 0.4 kcal/mol

reactant: C=[O+]C.COC=O
product: C=O.C[O+](C)C=O
reaction energy: +10.4 ± 0.3 kcal/mol
barrier: 60.5 ± 0.3 kcal/mol

---

reactant: C=[O+]C.NCC=O
product: C1COC[NH2+]1.C=O
reaction energy: -19.4 ± 0.5 kcal/mol
barrier: 21.3 ± 0.5 kcal/mol

reactant: C=[O+]C.NCC=O
product: C=O.C[NH2+]CC=O
reaction energy: -29.7 ± 0.5 kcal/mol
barrier: 49.2 ± 0.5 kcal/mol

reactant: C=[O+]C.NCC=O
product: C/[O+]=C\CN.C=O
reaction energy: +5.3 ± 0.5 kcal/mol
barrier: 52.6 ± 0.5 kcal/mol

---

reactant: [NH4+].c1coc(-c2ccncc2)c1
product: C1=CC(c2ccncc2)=[O+]C1.N
reaction energy: +8.7 ± 0.8 kcal/mol
barrier: 15.8 ± 0.9 kcal/mol

reactant: [NH4+].c1coc(-c2ccncc2)c1
product: [NH3+][C@@H]1C=NC=C[C@H]1c1ccco1
reaction energy: +23.6 ± 0.8 kcal/mol
barrier: 61.2 ± 0.8 kcal/mol

---

reactant: CSc1ccco1.O=N[O-]
product: CON=O.[S-]c1ccco1
reaction energy: +6.5 ± 0.7 kcal/mol
barrier: 26.9 ± 0.7 kcal/mol

reactant: CSc1ccco1.O=N[O-]
product: C[S-].O=NOc1ccco1
reaction energy: +27.5 ± 0.7 kcal/mol
barrier: 45.0 ± 0.7 kcal/mol

reactant: CSc1ccco1.O=N[O-]
product: CSC#C/C=C\[O-].O=NO
reaction energy: +36.2 ± 0.7 kcal/mol
barrier: 53.0 ± 0.7 kcal/mol

reactant: CSc1ccco1.O=N[O-]
product: C#C/C=C(\[O-])SC.O=NO
reaction energy: +27.7 ± 0.7 kcal/mol
barrier: 55.3 ± 0.7 kcal/mol

---

reactant: O=C(O)c1ccco1.[Br-]
product: O=C(O)/C([O-])=C/C=C/Br
reaction energy: +30.4 ± 0.7 kcal/mol
barrier: 50.4 ± 0.6 kcal/mol

reactant: O=C(O)c1ccco1.[Br-]
product: O=C/C=C\C(Br)=C(/[O-])O
reaction energy: +30.2 ± 0.6 kcal/mol
barrier: 70.5 ± 0.8 kcal/mol

---

reactant: FC(F)c1ccco1.[Cl-]
product: [O-]/C(=C\C=C\Cl)C(F)F
reaction energy: +19.4 ± 0.6 kcal/mol
barrier: 44.8 ± 0.6 kcal/mol

reactant: FC(F)c1ccco1.[Cl-]
product: C#C/C=C(\[O-])C(F)F.Cl
reaction energy: +44.1 ± 0.6 kcal/mol
barrier: 61.8 ± 0.6 kcal/mol

reactant: FC(F)c1ccco1.[Cl-]
product: Cl.[O-]/C=C\C=C=C(F)F
reaction energy: +54.6 ± 0.6 kcal/mol
barrier: 62.5 ± 0.7 kcal/mol

reactant: FC(F)c1ccco1.[Cl-]
product: Cl.[O-]/C=C\C#CC(F)F
reaction energy: +46.6 ± 0.6 kcal/mol
barrier: 64.0 ± 0.6 kcal/mol